Computed activation energies (gas phase, electronic energies; relative to separate molecules)

C=C(OC[SH:3])/[CH:1]=[N:2]/C → C=C1OC[S:3][CH:1]1[NH:2]C (rearrangement): broken S3-H4; formed C1-S3, N2-H4; barrier 23.2 ± 0.6 kcal/mol

C/N=C/C(=[CH2:1])[O:2][CH2:3][SH:4] → C/N=C/C([CH3:1])=[O:2].[CH2:3]=[S:4] (fragmentation): broken O2-C3, S4-H5; formed C1-H5; barrier 33.9 ± 0.6 kcal/mol

C=C(/C=N/C)[O:1][CH2:2][SH:3] → C=C(/C=N/C)[OH:1].[CH2:2]=[S:3] (fragmentation): broken O1-C2, S3-H4; formed O1-H4; barrier 45.9 ± 0.6 kcal/mol

C/N=C/[C:2](OC[SH:3])=[CH2:1] → C/N=C/[CH:2]1OC[S:3][CH2:1]1 (rearrangement): broken S3-H4; formed C1-S3, C2-H4; barrier 63.5 ± 0.6 kcal/mol

SCOC(/C=N/[CH3:2])=[CH2:1] → SCO/C(=C/N=[CH2:2])[CH3:1] ([1,5] hydrogen shift): broken C2-H3; formed C1-H3; barrier 75.7 ± 0.6 kcal/mol

* * *

N[C@]1(O)C[C@]12C[S:3][N:2]2[NH2:1] → N[C@]1(O)C[C@@]1(C[SH:3])[N:2]=[NH:1] (rearrangement): broken N1-H4, N2-S3; formed S3-H4; barrier 26.2 ± 2.1 kcal/mol

NN1SC[C@]12C[C@:1]2([NH2:2])[OH:3] → NN1SCC12C[C:1]2=[O:3].[NH3:2] (loss of ammonia): broken C1-N2, O3-H4; formed N2-H4; barrier 49.9 ± 0.6 kcal/mol

* * *

C[O:2][CH:1]([O-])C(F)F → C[OH:2].O=[C-:1]C(F)F (loss of methanol): broken C1-H3, C1-O2; formed H3-O2; barrier 27.4 ± 0.5 kcal/mol

COC([O-:1])[CH:2](F)F → COC([OH:1])[C-:2](F)F ([1,3] hydrogen shift): broken C2-H3; formed O1-H3; barrier 43.0 ± 0.5 kcal/mol

CO[CH:1]([O-])[CH:2](F)[F:3] → CO[C:1](=O)[CH2:2]F.[F-:3] (loss of fluoride): broken C1-H4, C2-F3; formed C2-H4; barrier 61.5 ± 0.5 kcal/mol

[O-][CH:1](C(F)F)[O:3][CH3:2] → O=[CH:1]C(F)F.[CH2-:2][OH:3] (fragmentation): broken C1-O3, C2-H4; formed O3-H4; barrier 75.4 ± 0.5 kcal/mol

[O-][CH:1](C(F)F)[O:3][CH3:2] → O=[C:1](C(F)F)[O-:3].[CH4:2] (loss of methane): broken C1-H4, C2-O3; formed H4-C2; barrier 83.3 ± 0.5 kcal/mol

* * *

Cl[C:4]#CN=[CH2:3].FCCC[CH:2]=[CH2:1] → FCCC[CH:2]1[CH2:1][C:4](Cl)=C=N[CH2:3]1 ([4+2] cycloaddition): formed C1-C4, C2-C3; barrier 21.8 ± 0.8 kcal/mol

Cl[C:4]#CN=[CH2:3].FCCC[CH:2]=[CH2:1] → FCCC[CH:2]1[CH2:1][CH2:3]N=C=[C:4]1Cl ([4+2] cycloaddition): formed C1-C3, C2-C4; barrier 21.9 ± 0.8 kcal/mol